Easiest reactions found, calculated (electronic energies, gas phase; products apart)

reaction, reaction energy, barrier (kJ/mol)
C=C/C(C)=C(\F)P(C)S>>C/C=C(/C)C1(F)SP1C  -2 ± 3  196 ± 3
C=C/C(C)=C(\F)P(C)S>>CC1=CCC1(F)P(C)S  28 ± 3  222 ± 3
C=C/C(C)=C(\F)P(C)S>>C=C/C(C)=C\F.CP=S  81 ± 3  223 ± 3
C=C/C(C)=C(\F)P(C)S>>C/C=C(/C)C1(F)CP1S  32 ± 3  294 ± 3
C=C(C(=O)CC)C(C)Cl>>C=CC(=C)C(=O)CC.Cl  91 ± 3  229 ± 3
C=C(C(=O)CC)C(C)Cl>>C=C.CC(=C=O)C(C)Cl  137 ± 3  276 ± 3
C=C(C(=O)CC)C(C)Cl>>CCC1(O)C/C1=C(/C)Cl  133 ± 3  277 ± 9
C=C(C(=O)CC)C(C)Cl>>C[C@@H](Cl)[C@@]1(C)CCC1=O  10 ± 3  284 ± 9
C=C(C(=O)CC)C(C)Cl>>C=C(/C(O)=C/C)C(C)Cl  43 ± 3  302 ± 3
C=C(C(=O)CC)C(C)Cl>>CCC(=O)[C@@]1(C)C[C@@H]1Cl  30 ± 3  323 ± 9